Lowest calculated barriers found (gas phase, no zero-point energy; reactants and products apart)

Reactions of CN1NC1(C)CO
1. C/N=[NH+]/[C-](C)CO; activation energy 193 ± 2 kJ/mol; ΔE = 48 ± 2 kJ/mol
2. C[C-](CO)[N+](C)=N; activation energy 201 ± 2 kJ/mol; ΔE = 36 ± 2 kJ/mol
3. C=N.CC(=N)CO; activation energy 316 ± 9 kJ/mol; ΔE = -49 ± 2 kJ/mol
4. C=C(CO)N(C)N; activation energy 350 ± 2 kJ/mol; ΔE = -4 ± 2 kJ/mol
5. C=O.CC1NN1C; activation energy 428 ± 2 kJ/mol; ΔE = 99 ± 2 kJ/mol

Reactions of C=C(PC)SC.CSC1(S)C=C1
1. C/P=C(/C[C@H]1C[C@]1(S)SC)SC; activation energy 80 ± 4 kJ/mol; ΔE = -220 ± 4 kJ/mol
2. CPC(CSC1(SC)C=C1)SC; activation energy 205 ± 4 kJ/mol; ΔE = -78 ± 4 kJ/mol